Isomers by computed energy, kJ/mol (gas phase, electronic energies; best shapes found; machine-learned potential, ±2 kJ/mol)

CCB(C)CCCl  0
CCCBCCCl  49
CC(C)BCCCl  53

CBc1ccccc1  0
B1C[C@@H]2C=C[C@H]1C=C2  120
CB=C1C=CCC=C1  196